Calculated reactions, lowest barriers found (gas phase, electronic energies; products apart; machine-learned potential)

{
 "reactant": "O=C(Br)C1CC1=O",
 "reactions_kj_mol": [
  {
   "product": "O=C1CC=C(Br)O1",
   "barrier": 64,
   "reaction_energy": -115,
   "error": 2,
   "type": "[1,3] shift of a group"
  },
  {
   "product": "O=C=C/C=C(\\O)Br",
   "barrier": 114,
   "reaction_energy": -16,
   "error": 2
  },
  {
   "product": "O=C=CC(=O)CBr",
   "barrier": 254,
   "reaction_energy": -80,
   "error": 3
  }
 ]
}


{
 "reactant": "S=C1OC[SiH]1Cl",
 "reactions_kj_mol": [
  {
   "product": "C=[SiH]Cl.O=C=S",
   "barrier": 170,
   "reaction_energy": 1,
   "error": 9,
   "type": "retro-[2+2] cycloaddition"
  },
  {
   "product": "C=O.S=C=[SiH]Cl",
   "barrier": 216,
   "reaction_energy": 205,
   "error": 2,
   "type": "retro-[2+2] cycloaddition"
  },
  {
   "product": "SC1=[Si](Cl)CO1",
   "barrier": 281,
   "reaction_energy": 129,
   "error": 2,
   "type": "[1,3] hydrogen shift"
  },
  {
   "product": "O=C[SiH](Cl)C=S",
   "barrier": 297,
   "reaction_energy": 13,
   "error": 2
  }
 ]
}


{
 "reactant": "FC1(Cl)C=NC2=CN21",
 "reactions_kj_mol": [
  {
   "product": "FC1(Cl)C=N[C]C=N1",
   "barrier": 30,
   "reaction_energy": -97,
   "error": 2,
   "type": "ring opening"
  },
  {
   "product": "F/C(Cl)=C/N=C1C=N/1",
   "barrier": 110,
   "reaction_energy": -106,
   "error": 3,
   "type": "ring opening"
  },
  {
   "product": "FC1C2=NC=C(Cl)N21",
   "barrier": 160,
   "reaction_energy": -153,
   "error": 2,
   "type": "[1,5] shift of a group"
  },
  {
   "product": "C#N.[C-]#[N+]/C=C(/F)Cl",
   "barrier": 185,
   "reaction_energy": -173,
   "error": 9,
   "type": "loss of hydrogen cyanide"
  }
 ]
}